Loss of isocyanic acid: 5 computed examples (electronic energies, gas phase; products apart; closed-shell steps only; from a machine-learned potential, ±0.6 kcal/mol)

barrier, reaction energy in kcal/mol
CC(C(N)=O)C(=O)Cl | C/C=C(/O)Cl.N=C=O | 48.5 | 34.0
CC(C(N)=O)C(=O)Cl | C/C=C(\O)Cl.N=C=O | 51.6 | 33.6
CCC(C)N=C=O | C/C=C/C.N=C=O | 67.8 | 18.4
CCC(C)N=C=O | C=CCC.N=C=O | 68.8 | 20.9
CC(C(N)=O)C(=O)Cl | CCC(=O)Cl.N=C=O | 83.1 | 14.2